Calculated barriers (electronic energies, gas phase; relative to separate molecules; closed-shell steps only; ±0.6 kcal/mol)

{"reactant": "F[C@@]1(Br)C[C@@H]2N[C@H]1CS2", "reactions_kcal_mol": [{"product": "F[C@@]1(Br)CC=N[C@H]1CS", "barrier": 47.1}, {"product": "Br.FC1=C[C@@H]2N[C@H]1CS2", "barrier": 51.8, "type": "loss of hydrogen bromide"}, {"product": "Br.FC1=C2CSC(C1)N2", "barrier": 68.0, "type": "loss of hydrogen bromide"}, {"product": "BrC1=C[C@@H]2N[C@H]1CS2.F", "barrier": 72.6, "type": "loss of hydrogen fluoride"}, {"product": "F[C@@]1(Br)C[C@@H]2[NH2+][C@H]1[CH-]S2", "barrier": 77.1, "type": "hydrogen shift"}, {"product": "F[C@@]1(Br)C[C-]2[NH2+][C@H]1CS2", "barrier": 84.4, "type": "[1,2] hydrogen shift"}]}
{"reactant": "C=CCCN=C=O.COO", "reactions_kcal_mol": [{"product": "COOC(C)CCN=C=O", "barrier": 49.7, "type": "addition"}]}
{"reactant": "C#N.O=C=NCC1CC1", "reactions_kcal_mol": [{"product": "C=NC(=O)/N=C/C1CC1", "barrier": 47.7, "type": "addition"}]}
{"reactant": "O=C1OCOC1Br", "reactions_kcal_mol": [{"product": "Br[C@@]12OCO[C@@H]1O2", "barrier": 55.5}, {"product": "C=O.O=C1OC1Br", "barrier": 64.3, "type": "loss of formaldehyde"}, {"product": "O=COC(Br)C=O", "barrier": 76.8}, {"product": "OC1=C(Br)OCO1", "barrier": 84.4, "type": "[1,3] hydrogen shift"}]}